Calculated reactions, lowest barriers found (gas phase, electronic energies; relative to separate molecules; products apart, ions in contact; machine-learned potential)

# B/C(=C/C)OC.C=C1ON2CC12

| product | barrier (kJ/mol) | reaction energy (kJ/mol) | kind |
|---|---|---|---|
| C/[O+]=C1\[BH2-]CC(=O)[C@@H]2CN2[C@H]1C | 71 ± 9 | -289 ± 4 |  |

# OC1=C2CSC1O2

| product | barrier (kJ/mol) | reaction energy (kJ/mol) | kind |
|---|---|---|---|
| C=C1O[C@@H]2S[C@]12O | 33 ± 2 | -190 ± 2 | [1,3] shift of a group |

# O=C/C(Cl)=C(\F)C(F)=C=S

| product | barrier (kJ/mol) | reaction energy (kJ/mol) | kind |
|---|---|---|---|
| O=CC1(Cl)C(=S)C(F)=C1F | 96 ± 3 | -27 ± 3 | ring closure (ring of 4) |
| O=CC(Cl)=C=C(F)C(F)=S | 221 ± 3 | -2 ± 3 | [1,3] shift of a group |
| O=C=C(Cl)/C(F)=C(/F)C=S | 277 ± 3 | -21 ± 3 | [1,5] hydrogen shift |

# CN[C@@]1(C)C(=O)CC[C@@H]1Cl

| product | barrier (kJ/mol) | reaction energy (kJ/mol) | kind |
|---|---|---|---|
| C[NH+]1C2CCC(=O)C21C.[Cl-] | 167 ± 3 | 157 ± 3 | loss of chloride |
| C=N.CC1=C(O)CCC1Cl | 235 ± 3 | 102 ± 3 |  |
| C=C(NC)C(=O)CCCCl | 394 ± 3 | 41 ± 3 |  |
| C/N=C(/C)C(=O)CCCCl | 418 ± 3 | 57 ± 3 |  |
| C/N=C(\C)C(=O)CCCCl | 423 ± 3 | 39 ± 3 |  |